Computed reactions, easiest found (electronic energies, gas phase; products apart; closed-shell steps only; from a machine-learned potential)

Reactant: CC(=O)NCC(=N)OCOC(F)(F)F
Product: CC1=NCC(N)(OCOC(F)(F)F)O1
Barrier: 180 ± 4 kJ/mol
Reaction energy: 25 ± 4 kJ/mol

Reactant: CC(=O)NCC(=N)OCOC(F)(F)F
Product: CC(=O)N/C=C(/N)OCOC(F)(F)F
Barrier: 289 ± 4 kJ/mol
Reaction energy: 42 ± 4 kJ/mol

Reactant: CC(=O)NCC(=N)OCOC(F)(F)F
Product: C=C(O)NCC(=N)OCOC(F)(F)F
Barrier: 313 ± 4 kJ/mol
Reaction energy: 105 ± 4 kJ/mol

Reactant: CC(=O)NCC(=N)OCOC(F)(F)F
Product: C=C=O.N=C(CN)OCOC(F)(F)F
Barrier: 337 ± 4 kJ/mol
Reaction energy: 173 ± 4 kJ/mol

Reactant: CC(=O)NCC(=N)OCOC(F)(F)F
Product: C.N=C(CN=C=O)OCOC(F)(F)F
Barrier: 388 ± 4 kJ/mol
Reaction energy: 67 ± 4 kJ/mol

---

Reactant: C[C@H]1NPN2CC[C@H](N)[C@@H]12
Product: C[C@H]1NPN2CC=C[C@@H]12.N
Barrier: 319 ± 3 kJ/mol
Reaction energy: 53 ± 3 kJ/mol

Reactant: C[C@H]1NPN2CC[C@H](N)[C@@H]12
Product: CC1NP[NH+]2CC[C-](N)C12
Barrier: 333 ± 3 kJ/mol
Reaction energy: 314 ± 3 kJ/mol

Reactant: C[C@H]1NPN2CC[C@H](N)[C@@H]12
Product: C[C@@H](N)[C-]1[C@@H](N)CC[N+]1=P
Barrier: 358 ± 3 kJ/mol
Reaction energy: 127 ± 3 kJ/mol

Reactant: C[C@H]1NPN2CC[C@H](N)[C@@H]12
Product: C/C=N/PN1CCC(N)C1
Barrier: 401 ± 3 kJ/mol
Reaction energy: 59 ± 3 kJ/mol

Reactant: C[C@H]1NPN2CC[C@H](N)[C@@H]12
Product: CCN1PN[C@H](C)[C@@H]1C=N
Barrier: 411 ± 3 kJ/mol
Reaction energy: 54 ± 3 kJ/mol

Reactant: C[C@H]1NPN2CC[C@H](N)[C@@H]12
Product: CC[C@H](N)[C@@H]1N=PN[C@@H]1C
Barrier: 476 ± 3 kJ/mol
Reaction energy: -8 ± 3 kJ/mol

---

Reactant: C=CO/C(O)=C/C(=C)N
Product: C=COC(=O)/C=C(\C)N
Barrier: 48 ± 3 kJ/mol
Reaction energy: -106 ± 3 kJ/mol

Reactant: C=CO/C(O)=C/C(=C)N
Product: C=C(N)C=C=O.CC=O
Barrier: 149 ± 3 kJ/mol
Reaction energy: 27 ± 3 kJ/mol

Reactant: C=CO/C(O)=C/C(=C)N
Product: C=C(N)C=C=O.C=CO
Barrier: 209 ± 3 kJ/mol
Reaction energy: 66 ± 3 kJ/mol

Reactant: C=CO/C(O)=C/C(=C)N
Product: C=CO/C(O)=C/C(C)=N
Barrier: 244 ± 3 kJ/mol
Reaction energy: -2 ± 3 kJ/mol

---

Reactant: N=C(CC1CC1)OCC(N)=O
Product: NC1(CC2CC2)NC(=O)CO1
Barrier: 177 ± 3 kJ/mol
Reaction energy: -14 ± 3 kJ/mol

Reactant: N=C(CC1CC1)OCC(N)=O
Product: N#CCC1CC1.NC(=O)CO
Barrier: 269 ± 3 kJ/mol
Reaction energy: 45 ± 3 kJ/mol

Reactant: N=C(CC1CC1)OCC(N)=O
Product: N=C(CC1CC1)O/C=C(\N)O
Barrier: 293 ± 3 kJ/mol
Reaction energy: 116 ± 3 kJ/mol

Reactant: N=C(CC1CC1)OCC(N)=O
Product: C=CCCC(=N)OCC(N)=O
Barrier: 301 ± 9 kJ/mol
Reaction energy: -19 ± 3 kJ/mol

Reactant: N=C(CC1CC1)OCC(N)=O
Product: COC(=N)CC1CC1.N=C=O
Barrier: 380 ± 3 kJ/mol
Reaction energy: 71 ± 3 kJ/mol

Reactant: N=C(CC1CC1)OCC(N)=O
Product: CC1CC1.N#COCC(N)=O
Barrier: 465 ± 3 kJ/mol
Reaction energy: 130 ± 3 kJ/mol

---

Reactant: CC(=O)CCC(=N)OCC(N)=O
Product: CC(=O)CCC(=N)OCC(=N)O
Barrier: 231 ± 4 kJ/mol
Reaction energy: 65 ± 4 kJ/mol

Reactant: CC(=O)CCC(=N)OCC(N)=O
Product: CC(=O)CCC(=N)OC=C=O.N
Barrier: 345 ± 4 kJ/mol
Reaction energy: 216 ± 4 kJ/mol

Reactant: CC(=O)CCC(=N)OCC(N)=O
Product: C=C=O.CCC(=N)OCC(N)=O
Barrier: 422 ± 4 kJ/mol
Reaction energy: 125 ± 4 kJ/mol

Reactant: CC(=O)CCC(=N)OCC(N)=O
Product: CC(=O)CC/N=C/OCC(N)=O
Barrier: 438 ± 9 kJ/mol
Reaction energy: 38 ± 4 kJ/mol

---

Reactant: C=C(OCF)C(C)P
Product: C[C@H]1P[C@@]1(C)OCF
Barrier: 240 ± 2 kJ/mol
Reaction energy: -10 ± 2 kJ/mol

Reactant: C=C(OCF)C(C)P
Product: C[C@H]1P[C@]1(C)OCF
Barrier: 246 ± 9 kJ/mol
Reaction energy: -8 ± 2 kJ/mol

Reactant: C=C(OCF)C(C)P
Product: C[C@H]1PC[C@H]1OCF
Barrier: 273 ± 9 kJ/mol
Reaction energy: -32 ± 2 kJ/mol

Reactant: C=C(OCF)C(C)P
Product: C#CC(C)P.OCF
Barrier: 340 ± 2 kJ/mol
Reaction energy: 136 ± 2 kJ/mol

Reactant: C=C(OCF)C(C)P
Product: C=CC(C)P.O=CF
Barrier: 386 ± 2 kJ/mol
Reaction energy: -5 ± 2 kJ/mol

---

Reactant: NN1C=C=COC1
Product: C#C/C=N/N.C=O
Barrier: 97 ± 2 kJ/mol
Reaction energy: -29 ± 2 kJ/mol

Reactant: NN1C=C=COC1
Product: C=C=CN(N)C=O
Barrier: 184 ± 2 kJ/mol
Reaction energy: -174 ± 2 kJ/mol

---

Reactant: N=C(CCl)OCBr
Product: O=C(CCl)NCBr
Barrier: 256 ± 2 kJ/mol
Reaction energy: -84 ± 2 kJ/mol

Reactant: N=C(CCl)OCBr
Product: N#CCCl.OCBr
Barrier: 265 ± 2 kJ/mol
Reaction energy: 52 ± 2 kJ/mol

Reactant: N=C(CCl)OCBr
Product: N/C(=C/Cl)OCBr
Barrier: 295 ± 2 kJ/mol
Reaction energy: 51 ± 2 kJ/mol

Reactant: N=C(CCl)OCBr
Product: N[C]CCl.O=CBr
Barrier: 320 ± 2 kJ/mol
Reaction energy: 173 ± 2 kJ/mol

Reactant: N=C(CCl)OCBr
Product: ClC1(OCBr)CN1
Barrier: 348 ± 2 kJ/mol
Reaction energy: 114 ± 2 kJ/mol

Reactant: N=C(CCl)OCBr
Product: CCl.N#COCBr
Barrier: 457 ± 2 kJ/mol
Reaction energy: 118 ± 2 kJ/mol

---

Reactant: CC(=C=C=N)C(=N)Br
Product: CC#CC=N.N#CBr
Barrier: 232 ± 2 kJ/mol
Reaction energy: 71 ± 2 kJ/mol

Reactant: CC(=C=C=N)C(=N)Br
Product: C=C(C#CN)C(=N)Br
Barrier: 296 ± 2 kJ/mol
Reaction energy: 8 ± 2 kJ/mol

Reactant: CC(=C=C=N)C(=N)Br
Product: C/C(=C\C#N)C(=N)Br
Barrier: 309 ± 2 kJ/mol
Reaction energy: -154 ± 2 kJ/mol

Reactant: CC(=C=C=N)C(=N)Br
Product: C/C(=C/C#N)C(=N)Br
Barrier: 312 ± 2 kJ/mol
Reaction energy: -145 ± 2 kJ/mol

---

Reactant: N=C(Cc1cccs1)OCO
Product: C=O.NC(=O)Cc1cccs1
Barrier: 81 ± 3 kJ/mol
Reaction energy: 28 ± 3 kJ/mol

Reactant: N=C(Cc1cccs1)OCO
Product: C=O.N=C(O)Cc1cccs1
Barrier: 236 ± 3 kJ/mol
Reaction energy: 75 ± 3 kJ/mol

Reactant: N=C(Cc1cccs1)OCO
Product: N=C=Cc1cccs1.OCO
Barrier: 351 ± 3 kJ/mol
Reaction energy: 158 ± 3 kJ/mol

Reactant: N=C(Cc1cccs1)OCO
Product: OCOC1=NC2(C=CCS2)C1
Barrier: 364 ± 3 kJ/mol
Reaction energy: 145 ± 3 kJ/mol

---

Reactant: CC[C@]1(OC)C[C@H]1C
Product: C=C(C)C(CC)OC
Barrier: 298 ± 2 kJ/mol
Reaction energy: -33 ± 1 kJ/mol

Reactant: CC[C@]1(OC)C[C@H]1C
Product: C=C(CC)C(C)OC
Barrier: 314 ± 8 kJ/mol
Reaction energy: -30 ± 1 kJ/mol

Reactant: CC[C@]1(OC)C[C@H]1C
Product: C=CC(C)(CC)OC
Barrier: 318 ± 1 kJ/mol
Reaction energy: -22 ± 1 kJ/mol

Reactant: CC[C@]1(OC)C[C@H]1C
Product: CC[C@@H]1C[C@@]1(O)CC
Barrier: 444 ± 8 kJ/mol
Reaction energy: -45 ± 1 kJ/mol

---

Reactant: CC#CNC[SiH3]
Product: CC1[C]NC[SiH2]1
Barrier: 171 ± 2 kJ/mol
Reaction energy: -41 ± 2 kJ/mol

Reactant: CC#CNC[SiH3]
Product: C=[NH+]/[C-]=C(/C)[SiH3]
Barrier: 177 ± 2 kJ/mol
Reaction energy: 104 ± 2 kJ/mol

Reactant: CC#CNC[SiH3]
Product: C=N/C=C(/C)[SiH3]
Barrier: 300 ± 2 kJ/mol
Reaction energy: -100 ± 2 kJ/mol

Reactant: CC#CNC[SiH3]
Product: CC#CN1C[SiH2]1.[H][H]
Barrier: 303 ± 2 kJ/mol
Reaction energy: 137 ± 2 kJ/mol

Reactant: CC#CNC[SiH3]
Product: CC1=CN1C[SiH3]
Barrier: 308 ± 2 kJ/mol
Reaction energy: 133 ± 2 kJ/mol

Reactant: CC#CNC[SiH3]
Product: C=C=C=NC[SiH3].[H][H]
Barrier: 370 ± 2 kJ/mol
Reaction energy: 151 ± 2 kJ/mol